Computed reactant, transition state and product (gas phase, no zero-point energy; ±3 kJ/mol)

C=C(C)CC1=NC1Cl → C=C(C)CC(Cl)C#N

Start (Å)
C -1.71 1.05 0.51
C -0.88 0.01 0.55
C -0.24 -0.48 1.82
C -0.52 -0.75 -0.70
C 0.90 -0.50 -1.06
N 2.01 -1.07 -1.21
C 1.92 0.40 -1.48
Cl 2.00 0.93 -3.16
H -1.97 1.60 1.40
H -2.16 1.37 -0.42
H -0.49 0.17 2.66
H -0.57 -1.49 2.05
H 0.84 -0.51 1.72
H -0.65 -1.83 -0.57
H -1.14 -0.42 -1.53
H 2.45 1.08 -0.83

Saddle point (Å), 153 kJ/mol above the start
C -0.80 1.12 -0.01
C -0.77 -0.19 0.43
C -0.48 -0.56 1.84
C -0.44 -1.15 -0.63
C 0.96 -0.58 -1.06
N 2.07 -1.08 -1.25
C 1.08 0.90 -1.06
Cl 0.95 1.71 -2.59
H -0.80 1.94 0.71
H -1.21 1.36 -0.98
H -0.57 0.30 2.51
H -1.16 -1.34 2.19
H 0.54 -0.96 1.93
H -0.35 -2.19 -0.32
H -1.07 -1.07 -1.51
H 1.86 1.33 -0.45

Product (Å), -135 kJ/mol from the start
C -0.43 0.76 -0.58
C -0.73 -0.42 0.30
C -0.27 -0.35 1.72
C -1.37 -1.48 -0.19
C 1.78 -0.11 -1.31
N 2.31 -1.03 -1.77
C 1.08 1.02 -0.72
Cl 1.36 2.48 -1.72
H -0.86 1.67 -0.16
H -0.84 0.61 -1.58
H -0.65 0.56 2.20
H -0.62 -1.21 2.29
H 0.82 -0.32 1.79
H -1.61 -2.33 0.44
H -1.68 -1.53 -1.22
H 1.52 1.23 0.25

Changing bonds at start, saddle and product (Å; atoms numbered as listed): C4-C5 1.48, 1.57, 3.61; N6-C7 1.50, 2.22, 2.62; C1-C7 4.19, 2.17, 1.53


C1CNC2(C1)COC2 → COCC1=NCCC1

Start (Å)
C 1.44 0.27 -1.05
C 1.89 0.10 0.40
N 0.65 -0.13 1.16
C -0.49 -0.01 0.28
C 0.03 0.82 -0.88
C -1.27 -1.28 -0.16
O -2.53 -0.62 0.12
C -1.84 0.41 0.87
H 1.39 -0.70 -1.55
H 2.09 0.92 -1.63
H 2.37 1.02 0.75
H 2.60 -0.71 0.53
H 0.66 -1.01 1.66
H 0.07 1.87 -0.58
H -0.60 0.74 -1.76
H -1.11 -2.13 0.51
H -1.19 -1.59 -1.20
H -2.21 1.41 0.61
H -1.91 0.25 1.94

Saddle point (Å), 245 kJ/mol above the start
C 1.57 0.58 -0.97
C 1.97 0.33 0.49
N 0.72 0.03 1.17
C -0.35 0.49 0.40
C 0.16 1.17 -0.83
C -1.70 -1.99 -0.31
O -2.34 -0.80 -0.25
C -1.75 0.14 0.69
H 1.51 -0.36 -1.50
H 2.26 1.24 -1.49
H 2.41 1.23 0.92
H 2.68 -0.48 0.60
H 0.63 -0.90 1.57
H 0.20 2.26 -0.72
H -0.47 0.96 -1.70
H -1.04 -2.27 0.50
H -2.23 -2.73 -0.88
H -2.41 1.00 0.63
H -1.83 -0.29 1.70

Product (Å), -48 kJ/mol from the start
C 1.64 0.69 -1.16
C 2.13 0.77 0.29
N 0.98 0.40 1.14
C -0.07 0.44 0.43
C 0.12 0.81 -1.02
C -1.73 -2.00 0.30
O -2.22 -0.67 0.24
C -1.43 0.21 1.02
H 1.90 -0.28 -1.59
H 2.08 1.46 -1.80
H 2.43 1.78 0.57
H 2.97 0.11 0.51
H -0.74 -2.09 -0.16
H -0.23 1.83 -1.19
H -0.44 0.16 -1.69
H -1.67 -2.35 1.33
H -2.43 -2.62 -0.26
H -1.98 1.15 1.04
H -1.31 -0.16 2.04

Changing bonds at start, saddle and product (Å; atoms numbered as listed): N3-H13 1.01, 1.01, 3.29; C4-C6 1.54, 2.91, 2.95; C6-H13 2.66, 3.19, 1.09


CO[C@@H](C)[C@](C)(O)N=O → COC(C)N(O)C(C)=O

Start (Å)
C 2.38 -0.12 -0.57
O 1.26 -0.84 -0.10
C 0.02 -0.42 -0.62
C -0.84 -1.66 -0.79
C -0.69 0.61 0.29
C -0.85 0.14 1.72
O -1.92 0.94 -0.28
N 0.21 1.81 0.36
O -0.27 2.80 -0.14
H 2.39 0.91 -0.20
H 3.26 -0.64 -0.20
H 2.41 -0.10 -1.66
H 0.17 0.07 -1.60
H -0.88 -2.21 0.14
H -1.85 -1.39 -1.10
H -0.39 -2.30 -1.55
H -1.57 -0.68 1.75
H -1.23 0.95 2.34
H 0.11 -0.20 2.11
H -1.85 1.87 -0.55

Saddle point (Å), 117 kJ/mol above the start
C 2.45 -0.25 -0.25
O 1.21 -0.96 -0.24
C 0.21 -0.33 -0.87
C -0.94 -1.22 -1.19
C -0.96 0.75 0.66
C -0.58 -0.01 1.87
O -2.23 0.92 0.38
N -0.09 1.55 -0.01
O -0.71 2.28 -0.88
H 2.28 0.78 0.05
H 3.11 -0.76 0.44
H 2.88 -0.27 -1.26
H 0.51 0.35 -1.66
H -1.22 -1.84 -0.35
H -1.80 -0.63 -1.51
H -0.64 -1.87 -2.02
H -0.97 -1.02 1.83
H -1.02 0.48 2.74
H 0.50 -0.03 1.98
H -2.11 1.63 -0.35

Product (Å), -101 kJ/mol from the start
C 2.37 0.42 0.02
O 1.42 -0.62 -0.19
C 0.33 -0.22 -0.95
C -0.46 -1.44 -1.34
C -1.29 0.65 0.82
C -0.97 -0.43 1.82
O -2.22 1.44 0.98
N -0.48 0.79 -0.26
O -0.93 1.77 -1.16
H 1.93 1.24 0.58
H 3.19 -0.01 0.57
H 2.73 0.80 -0.94
H 0.67 0.32 -1.85
H -0.76 -2.00 -0.45
H -1.35 -1.15 -1.89
H 0.15 -2.09 -1.97
H -1.79 -1.14 1.82
H -0.92 0.03 2.80
H -0.03 -0.93 1.60
H -1.70 2.11 -0.66

Changing bonds at start, saddle and product (Å; atoms numbered as listed): C3-C5 1.55, 2.21, 2.55; O7-H20 0.97, 1.02, 1.84; C3-N8 2.44, 2.09, 1.47; O9-H20 1.87, 1.63, 0.98